Easiest reactions found, calculated (gas phase, no zero-point energy; reactants and products apart; closed-shell steps only)

From CC[C@@](O)(F)[C@](C)(O)F
  CCC(O)(F)C(C)=O.F   barrier 190 ± 3 kJ/mol   energy change 47 ± 3 kJ/mol
  CCC(=O)C(C)(O)F.F   barrier 215 ± 3 kJ/mol   energy change 48 ± 3 kJ/mol
  C.CCC(O)(F)C(=O)F   barrier 374 ± 3 kJ/mol   energy change 48 ± 3 kJ/mol

From N/C(CO)=N/O.OC#CCPO
  NC(CO)(NO)C(=C=O)CPO   barrier 20 ± 4 kJ/mol   energy change -139 ± 4 kJ/mol

From NSC1=CCC(=O)S1
  NSC(=S)/C=C\C=O   barrier 220 ± 2 kJ/mol   energy change 83 ± 2 kJ/mol
  NSC(=S)CC=C=O   barrier 222 ± 2 kJ/mol   energy change 85 ± 2 kJ/mol
  N.O=C1C=CC(=S)S1   barrier 232 ± 2 kJ/mol   energy change -2 ± 2 kJ/mol
  NSc1ccc(O)s1   barrier 305 ± 2 kJ/mol   energy change 16 ± 2 kJ/mol

From CCC(=C=O)/C(O)=C/C#CCl
  CCC(=C=O)C(=O)C=C=CCl   barrier 144 ± 4 kJ/mol   energy change -56 ± 3 kJ/mol
  CCC=C=O.O=C=CC#CCl   barrier 248 ± 3 kJ/mol   energy change 117 ± 3 kJ/mol

From CSC1(C)OCNO1
  C=C1OCNO1.CS   barrier 238 ± 2 kJ/mol   energy change 105 ± 2 kJ/mol
  CSNCOC(C)=O   barrier 241 ± 9 kJ/mol   energy change -179 ± 2 kJ/mol
  C=C(ONCO)SC   barrier 287 ± 2 kJ/mol   energy change 75 ± 2 kJ/mol
  C=C(OCNO)SC   barrier 293 ± 3 kJ/mol   energy change 82 ± 2 kJ/mol

From CC(=O)OCP(C)C
  CC(=O)P1(C)(C)CO1   barrier 192 ± 2 kJ/mol   energy change 164 ± 2 kJ/mol
  C=C(O)OCP(C)C   barrier 311 ± 2 kJ/mol   energy change 104 ± 2 kJ/mol
  C=C=O.CP(C)CO   barrier 314 ± 2 kJ/mol   energy change 167 ± 2 kJ/mol
  CP1COC(C)(O)C1   barrier 340 ± 2 kJ/mol   energy change 29 ± 2 kJ/mol
  CP(C)[C@@H]1O[C@]1(C)O   barrier 351 ± 9 kJ/mol   energy change 105 ± 2 kJ/mol
  CP(C)C=O.C[C]O   barrier 433 ± 2 kJ/mol   energy change 339 ± 2 kJ/mol
  CC(C)=O.CP1CO1   barrier 450 ± 2 kJ/mol   energy change 132 ± 2 kJ/mol
  C.CP1COC(=O)C1   barrier 458 ± 3 kJ/mol   energy change 21 ± 2 kJ/mol

From COCC1(C)CNN1
  C=N.COCC(C)=N   barrier 208 ± 9 kJ/mol   energy change -51 ± 2 kJ/mol
  C=C(CNN)COC   barrier 318 ± 2 kJ/mol   energy change -10 ± 2 kJ/mol
  C.COCC1=NNC1   barrier 371 ± 9 kJ/mol   energy change 59 ± 2 kJ/mol

From OC1N=CSN1
  N=[S+][CH-]/N=C\O   barrier 147 ± 2 kJ/mol   energy change 86 ± 2 kJ/mol
  NS/C=N\C=O   barrier 170 ± 2 kJ/mol   energy change 4 ± 2 kJ/mol
  O.c1ncsn1   barrier 184 ± 2 kJ/mol   energy change -54 ± 2 kJ/mol
  OC1N=CNS1   barrier 261 ± 2 kJ/mol   energy change -1 ± 2 kJ/mol
  N/C(O)=N\C=S   barrier 272 ± 2 kJ/mol   energy change -92 ± 2 kJ/mol